Computed reactions and their energies (gas phase, no zero-point energy; relative to separate molecules; products apart, ions in contact; closed-shell steps only; from a machine-learned potential)

{
  "reactant": "CO/C([O-])=C(/C)C(=O)OC(C)=O",
  "reactions_kcal_mol": [
    {
      "product": "C=C=O.CO/C([O-])=C(/C)C(=O)O",
      "reaction_energy": 29.4,
      "error": 0.5,
      "type": "loss of ketene"
    }
  ]
}


{
  "reactant": "C=COC#CC.COF",
  "reactions_kcal_mol": [
    {
      "product": "C=CO[C]C(C)(F)OC",
      "reaction_energy": -65.6,
      "error": 0.6
    }
  ]
}


{
  "reactant": "CN(C[SiH3])C(C)(O)CO",
  "reactions_kcal_mol": [
    {
      "product": "CC(=O)CO.CNC[SiH3]",
      "reaction_energy": 10.6,
      "error": 0.6
    },
    {
      "product": "C[SiH2]N(C)C(C)(O)CO",
      "reaction_energy": -28.4,
      "error": 0.6
    },
    {
      "product": "C.CN(C[SiH3])C(=O)CO",
      "reaction_energy": -6.0,
      "error": 0.6,
      "type": "loss of methane"
    }
  ]
}


{
  "reactant": "C=C=C[C@H](C)[C@@H](C)OC",
  "reactions_kcal_mol": [
    {
      "product": "C=C/C=C/C.C=COC",
      "reaction_energy": 7.4,
      "error": 0.4
    }
  ]
}


{
  "reactant": "C#COCN=O.C=CC(=N)CO",
  "reactions_kcal_mol": [
    {
      "product": "C#COC=[N+]=O.C/C=C(\\[NH-])CO",
      "reaction_energy": 28.7,
      "error": 2.2,
      "type": "hydrogen transfer between molecules"
    }
  ]
}


{
  "reactant": "C#C/N=C(/CC)NN",
  "reactions_kcal_mol": [
    {
      "product": "C=C=N/C(CC)=[NH+]\\[NH-]",
      "reaction_energy": 9.2,
      "error": 0.6,
      "type": "[1,6] hydrogen shift"
    },
    {
      "product": "C=C=NC1(NN)CC1",
      "reaction_energy": 9.4,
      "error": 0.6
    }
  ]
}